[4+2] cycloaddition, calculated barrier and reaction energy (electronic energies, gas phase; relative to separate molecules; closed-shell steps only; ±4 kJ/mol)

barrier, reaction energy in kJ/mol
C1=C2NC2CO1.[C]1C=NC=C=N1 | [C]1N=C2C=N[C@H]1[C@@]13N[C@@H]1CO[C@@H]23 | 33 | -235
C=CC(O)=C=O.CC(O)(Br)C=O | C[C@](O)(Br)[C@H]1CC=C(O)C(=O)O1 | 80 | -244
C=C1C=CC1S.C=NP | PN1CC2=C[C@H](C1)[C@@H]2S | 150 | 20
CC1C=C(F)N1.O=C=C(Br)C=O | C[C@H]1N[C@]2(F)C(=O)C(Br)=CO[C@H]12 | 90 | -179
CC1(N)C=C1.CC1=CC1=S | CC1=C2S[C@H]3[C@@H]([C@H]12)[C@@]3(C)N | 54 | -169
BrC1=CNO1.O=C1C=CN1S | SN1C2=C[C@H]1[C@@]1(Br)ON[C@H]1O2 | 175 | 106
C/C(=C/Cl)CF.C=C=NC#CC | C=C1N=C=C(C)[C@](C)(CF)[C@@H]1Cl | 99 | -136
C#C[C@H]1[C@H]2ON12.C=C(C)C(=O)Cl | CC1=C(Cl)OC([C@H]2[C@H]3ON23)=CC1 | 111 | -152
C=C1C=CC1S.C=NP | PN1CCC2=C[C@H]1[C@H]2S | 119 | 23
C=CC(=O)N=N.O=C/C=C1/CS1 | N=NC(=O)[C@H]1C[C@@]2(C=CO1)CS2 | 106 | -139
C=C=C1C=CN1.PC1=CS1 | C=C1C2=C[C@H](N2)[C@@]2(P)S[C@@H]12 | 60 | -188
C=CC(=O)N=N.O=C/C=C1/CS1 | N=NC(=O)[C@H]1COC=C[C@@]12CS2 | 91 | -140